Calculated reaction path (gas phase, electronic energies; machine-learned potential, ±0.7 kcal/mol)

CCN(C=O)/C(C)=C(/C)F → C/C(F)=C(C)/N=C/O.C=C (loss of ethylene)

Reactant (Å):
C 0.02 -1.95 2.12
C -0.87 -1.25 1.12
N -0.15 -0.83 -0.09
C 0.11 -1.77 -1.04
O -0.18 -2.94 -0.94
C 0.14 0.54 -0.31
C 1.00 1.20 0.72
C -0.34 1.16 -1.39
C -0.09 2.53 -1.90
F -1.15 0.47 -2.22
H -0.56 -2.27 2.98
H 0.82 -1.30 2.47
H 0.47 -2.83 1.66
H -1.33 -0.36 1.55
H -1.67 -1.92 0.80
H 0.65 -1.35 -1.90
H 2.00 0.75 0.73
H 1.10 2.27 0.56
H 0.58 1.06 1.72
H 0.31 2.48 -2.91
H -1.03 3.08 -1.95
H 0.61 3.08 -1.27

Transition state (Å), 63.7 kcal/mol above it:
C -0.28 -2.31 2.20
C -0.75 -1.08 1.73
N -0.05 -0.71 -0.04
C 0.69 -1.64 -0.56
O 0.65 -2.86 -0.16
C 0.14 0.63 -0.46
C 1.17 1.42 0.29
C -0.60 1.12 -1.46
C -0.61 2.47 -2.07
F -1.49 0.29 -2.06
H -1.00 -3.10 2.34
H 0.56 -2.31 2.89
H 0.24 -2.78 0.92
H -0.33 -0.16 2.11
H -1.78 -1.00 1.41
H 1.41 -1.39 -1.35
H 2.14 0.93 0.21
H 1.27 2.43 -0.07
H 0.92 1.46 1.35
H -0.36 2.40 -3.13
H -1.61 2.90 -2.00
H 0.09 3.14 -1.59

Product (Å), at 28.2 kcal/mol:
C -0.75 -3.05 2.99
C -1.24 -1.87 2.63
N 0.29 -0.26 -0.02
C 0.55 -1.30 -0.69
O 0.39 -2.53 -0.19
C 0.46 0.99 -0.66
C 1.36 1.93 0.09
C -0.21 1.32 -1.77
C -0.26 2.60 -2.52
F -1.03 0.39 -2.33
H -1.33 -3.96 2.86
H 0.23 -3.15 3.43
H 0.01 -2.44 0.70
H -0.66 -0.96 2.74
H -2.22 -1.77 2.19
H 0.93 -1.32 -1.71
H 2.37 1.53 0.13
H 1.40 2.92 -0.35
H 1.00 2.02 1.12
H 0.03 2.44 -3.56
H -1.28 2.98 -2.52
H 0.39 3.35 -2.09

Changing bonds at start, saddle and product (Å; atoms numbered as listed): C1-H13 1.09, 1.46, 2.49; C2-N3 1.46, 1.94, 3.46; O5-H13 2.69, 1.16, 0.97


O/C(=C/[SiH3])CCl → C=C(O)C([SiH3])Cl ([1,3] shift of a group)

Reactant (Å):
C 0.38 -0.48 0.72
C 0.46 0.80 0.35
O 1.28 1.71 0.94
C -0.31 1.45 -0.75
Si -0.64 -1.82 -0.05
Cl 0.72 1.68 -2.19
H 1.01 -0.78 1.55
H 1.82 1.27 1.60
H -1.15 0.84 -1.06
H -0.65 2.43 -0.44
H 0.22 -2.78 -0.77
H -1.35 -2.56 1.02
H -1.63 -1.28 -0.99

Transition state (Å), 54.9 kcal/mol above it:
C 0.47 -0.39 0.53
C 0.22 0.97 0.60
O 0.97 1.82 1.36
C -0.62 1.56 -0.32
Si -0.54 -1.71 -0.32
Cl 1.06 0.27 -2.04
H 1.34 -0.74 1.08
H 1.67 1.34 1.79
H -1.33 0.96 -0.87
H -0.61 2.63 -0.46
H 0.35 -2.66 -1.00
H -1.23 -2.43 0.78
H -1.58 -1.15 -1.20

Product (Å), at 3.3 kcal/mol:
C 0.72 -0.35 0.09
C 0.22 1.02 0.44
O 1.17 1.92 0.83
C -1.07 1.37 0.46
Si -0.52 -1.56 -0.66
Cl 2.08 -0.20 -1.10
H 1.19 -0.78 0.97
H 2.02 1.66 0.45
H -1.84 0.67 0.20
H -1.36 2.36 0.78
H 0.21 -2.82 -0.91
H -1.62 -1.80 0.28
H -1.03 -1.00 -1.93

Changing bonds at start, saddle and product (Å; atoms numbered as listed): C4-Cl6 1.79, 2.73, 3.85; C1-Cl6 3.64, 2.72, 1.82